Calculated reaction energies (gas phase, electronic energies; products apart, ions in contact; machine-learned potential)

FC(F)(F)\C=C/C=C/C=C\S

| product | reaction energy (eV) | kind |
|---|---|---|
| FC(F)(F)/C=C\C/C=C\C=S | 0.24 ± 0.03 | [1,5] hydrogen shift |
| FC(F)(F)[C@H]1[C@H](S)[C@@H]2[C@H]3[C@@H]2[C@H]31 | 0.44 ± 0.03 |  |

C#C/C(=C/C)OCC

| product | reaction energy (eV) | kind |
|---|---|---|
| C#CC(=O)CC.C=C | 0.41 ± 0.01 | loss of ethylene |
| C=C=C=CC.CC=O | 0.61 ± 0.02 | loss of acetaldehyde |
| C#C/C(O)=C/C.C=C | 0.73 ± 0.01 | loss of ethylene |
| C=C1CCO/C1=C\C | -1.43 ± 0.01 |  |
| C#C[C-](CC)/[O+]=C/C | 1.79 ± 0.09 | [1,4] hydrogen shift |
| C#CC(=O)C(C)CC | -0.73 ± 0.01 | [1,3] shift of a group |

O/C=C\CN(Br)/C(S)=C/O

| product | reaction energy (eV) | kind |
|---|---|---|
| O=CCCNC(=S)C=[OH+].[Br-] | -0.13 ± 0.09 | loss of bromide |
| O/C=C\C/N=C(/S)C(O)Br | -0.84 ± 0.03 | [1,3] shift of a group |
| C=C[C@H](O)[C@H](O)/C(S)=N\Br | -0.23 ± 0.03 | [3,3] sigmatropic shift |
| OC[C@H]1CN(Br)C(=S)[C@H]1O | -1.12 ± 0.03 |  |

S=NC1NCNC2=C1N=NC2

| product | reaction energy (eV) | kind |
|---|---|---|
| S=N[C@H]1NCN[C@H]2C=NN=C12 | 0.35 ± 0.09 | [1,5] hydrogen shift |
| S=NC1NCNc2c[nH]nc21 | -0.79 ± 0.09 | [1,5] hydrogen shift |
| S=NC1[NH2+]C[N-]C2=C1N=NC2 | 1.31 ± 0.09 | hydrogen shift |
| C=N[C@H](N=S)[C@@H]1N=NCC1=N | 0.79 ± 0.09 |  |

C=c1nnoc1=C

| product | reaction energy (eV) | kind |
|---|---|---|
| C=C1CC1=O.N#N | -1.04 ± 0.02 | loss of nitrogen |

CN1NC1=O

| product | reaction energy (eV) | kind |
|---|---|---|
| CN1OC1=N | 0.72 ± 0.02 | [1,3] shift of a group |
| CNN=C=O | -0.78 ± 0.02 |  |
| C/N=C1/NO1 | 0.98 ± 0.02 | [1,3] shift of a group |
| C=NC(N)=O | -2.23 ± 0.02 |  |
| C=NC(=N)O | -1.57 ± 0.02 |  |
| C=[NH+]C(=N)[O-] | -0.94 ± 0.02 |  |